Calculated relative energies of isomers, kJ/mol (gas phase, no zero-point energy; best shapes found)

C/C=C(\C=S)C(C)O  0
C=C/C(=C/S)C(C)O  15 ± 2
C[C@@H](O)[C@@]12CC[C@@H]1S2  22 ± 2
C[C@@H](O)C1=CC[C@@H]1S  49 ± 2

C[C@]1(Cl)C=N[C@](Cl)(Br)C1  0
C[C@@]1(Cl)CC=N[C@@]1(Cl)Br  10 ± 3
C/C(=C/N=C(/Cl)Br)CCl  52 ± 3
C=C(Cl)C/C=N/C(Cl)Br  87 ± 3
C[C@@]1(Cl)C[C@@H]1/N=C(/Cl)Br  102 ± 3

C=C(Cl)BC#N  0
B/C=C(/Cl)C#N  77 ± 2
N#CC1(Cl)BC1  137 ± 2

CCC/C=C(\S)C(C)=O  0
CCCCC(=S)C(C)=O  13 ± 3
C=C(O)/C(S)=C/CCC  60 ± 3
CCCC1S/C1=C(/C)O  75 ± 3
C/C(O)=C(\S)[C@@H]1C[C@@H]1C  83 ± 3

COC[SH+]C  0
C[OH+]CSC  18 ± 1
C[O+](C)CS  42 ± 1

CC(=P)SC(C)N(S)[SiH2]O  0
C[C@@H]1S[C@](C)(P)O[SiH2]N1S  1 ± 3
CC(=P)O[SiH2]N(S)C(C)S  53 ± 3